Isomers, calculated energies in kcal/mol (gas phase, no zero-point energy; best shapes found; ±0.5 kcal/mol)

C=CCC(C)=C=C[O-] < C=CCC([O-])C#CC < C=C[CH-]C(O)C#CC < C=CCC(O)=C=[C-]C < C=CCC1[C-]=C(C)O1 ≈ C=[C-]CC(O)C#CC < CC#CC1C[CH-]CO1
0, 15, 23, 30, 36, 36, 39

CN1CC(O)([SiH3])CN1 < CNN(C)CC(=O)[SiH3] < CNN(C)/C=C(/O)[SiH3] < CNN(C)CC(O)=[SiH2]
0, 9, 13, 32

C=C(CC(OC)[Si](C)(C)C)S(=O)[O-] < C[Si](C)(C)C1CC(=S(C)(=O)[O-])CO1 < C=C(CC([O-])[Si](C)(C)C)S(C)(=O)=O ≈ C=C(CC(O)[Si](C)(C)C)S(=C)(=O)[O-] < C=C([CH-]C(O)[Si](C)(C)C)S(C)(=O)=O
0, 10, 11, 11, 16

C=CC(=C)CC([O-])C#CC < C=CC(=C)[CH-]C(O)C#CC < C=C1[CH-]COC(C#CC)C1 ≈ [CH2-]/C=C1/COC(C#CC)C1 < [CH2-]/C=C1\COC(C#CC)C1 < C=CC(=C)CC(O)=C=[C-]C ≈ [CH-]=C(C=C)CC(O)C#CC < C=[C-]C(=C)CC(O)C#CC < C=CC(=C)CC1[C-]=C(C)O1
0, 7, 8, 8, 9, 15, 15, 16, 23